Calculated reaction energies (gas phase, no zero-point energy; products apart)

Reactant: CCC1CC=C1C#CCl
Product: C=C/C(C#CCl)=C/CC
Reaction energy: -9.4 ± 0.6 kcal/mol

Reactant: CCC1CC=C1C#CCl
Product: CCC1C=CC1=C=CCl
Reaction energy: -2.7 ± 0.6 kcal/mol

Reactant: CCC1CC=C1C#CCl
Product: CC[C@]12C[C@H]1C2=C=CCl
Reaction energy: 19.4 ± 0.6 kcal/mol

Reactant: CCC1CC=C1C#CCl
Product: CCC1CC=C=C=C1Cl
Reaction energy: 19.0 ± 0.6 kcal/mol

---

Reactant: C#CCC(CO)C(=C)C
Product: C#CCC=C(C)C.C=O
Reaction energy: 18.9 ± 0.4 kcal/mol

Reactant: C#CCC(CO)C(=C)C
Product: C#CCC1COC1(C)C
Reaction energy: 3.4 ± 0.4 kcal/mol

Reactant: C#CCC(CO)C(=C)C
Product: CC1(C)C=C=CC1CO
Reaction energy: 30.9 ± 2.0 kcal/mol

---

Reactant: CC(N[B-](F)(F)F)=[N+](C)C
Product: CN(C)C(C)(F)NB(F)F
Reaction energy: 29.3 ± 0.7 kcal/mol

Reactant: CC(N[B-](F)(F)F)=[N+](C)C
Product: C/C(=N\[B-](F)(F)F)[NH+](C)C
Reaction energy: 39.0 ± 0.7 kcal/mol

Reactant: CC(N[B-](F)(F)F)=[N+](C)C
Product: C=C([NH2+][B-](F)(F)F)N(C)C
Reaction energy: 19.8 ± 0.7 kcal/mol